Loss of hydrogen: 12 computed examples (gas phase, no zero-point energy; products apart; closed-shell steps only)

(reaction energy; eV)
CC1=C(O)NOC1>>Cc1conc1O.[H][H]  -0.13 ± 0.02
C[SiH]1C=CNC1>>C[Si]1=CC=NC1.[H][H]  2.20 ± 0.02
OCCOC(O)O>>O=C(O)OCCO.[H][H]  0.18 ± 0.01
OC1=C(O)ON1>>O=C1NOC1=O.[H][H]  -0.57 ± 0.02
S[Si@@H]1O[C@H]1Cl>>S=[Si]1OC1Cl.[H][H]  1.28 ± 0.02
C#C[SiH](CN)NO>>C#C[Si]1(CN)NO1.[H][H]  0.88 ± 0.02
NS/C(P)=C(\[SiH3])P>>PC1=C(P)SN[SiH2]1.[H][H]  -0.13 ± 0.02
C/C=C(\Cl)C(O)O>>C/C=C(\Cl)C(=O)O.[H][H]  0.40 ± 0.02
CNC(N)=S>>NC1=NCS1.[H][H]  1.97 ± 0.02
O=C(OO)OCO>>O=COC(=O)OO.[H][H]  1.14 ± 0.01
BC(C)NC>>CC1BCN1.[H][H]  1.35 ± 0.02
CC1OCNC(C)(C)C1=N>>C=NC(C)(C)C(=N)C(C)=O.[H][H]  1.37 ± 0.03